Calculated reactions, lowest barriers found (gas phase, no zero-point energy; products apart; closed-shell steps only; ±2 kJ/mol)

CNCC(N)SC
  CNCC([S-])[NH2+]C   ΔE = 79 kJ/mol, barrier 300 kJ/mol  ([1,3] shift of a group)
  CN/C=C/SC.N   ΔE = 45 kJ/mol, barrier 314 kJ/mol  (loss of ammonia)
  C=NC.CSCN   ΔE = 89 kJ/mol, barrier 455 kJ/mol